Isomers, calculated energies in eV (gas phase, no zero-point energy; best shapes found; machine-learned potential)

O=CC1=CBN=C1 < O=C1[C@H]2BN=C[C@@H]12 < [O+]#CC1=C[BH-]=NC1 < C=NBC=C=C=O < O=C=C1C=BNC1
0.00, 0.18 ± 0.02, 0.60 ± 0.02, 0.64 ± 0.02, 1.49 ± 0.09